Isomers by computed energy, kcal/mol (gas phase, no zero-point energy; best shapes found; ±0.4 kcal/mol)

CO/C=N/C(N)O < CN(O)C(N)C=O < CO/C(=C\N)NO < CO[C@@H]1[C@H](N)N1O
0.0, 35.7, 50.9, 58.6

---

O=C([O-])CC1=C[C@@H]2O[C@@H]2O1 < O=C([O-])C[C@@]12OC=C[C@@H]1O2 < [O-]/C(=C\c1ccco1)OO < O=C(Cc1ccco1)O[O-] < [O-][OH+]/C([O-])=C/c1ccco1
0.0, 0.3, 40.0, 47.5, 80.5